[3,3] sigmatropic shift, calculated barrier and reaction energy (gas phase, electronic energies; closed-shell steps only; from a machine-learned potential, ±0.6 kcal/mol)

barrier, reaction energy in kcal/mol
CC(Cl)=C=NCN=N → C=NNC(C)(Cl)C#N: 23, -31
FC(=S)C(Br)CC#CBr → C=C=C(Br)S/C(F)=C/Br: 34, 7
C=C1CC1(N)N=C=O → N#COCC1=C(N)C1: 42, 32
C=NCC(=O)/C(Cl)=C(/C)Cl → C=NCC(C)(Cl)C(Cl)=C=O: 45, 4
O=NOSC1=NCC1 → O=NON1CCC1=S: 60, 8
[C-]#[N+]CCc1ccccc1 → C=C1C=CC=CC1C#[N+][CH2-]: 68, 61